Loss of isocyanic acid: 6 computed examples (gas phase, electronic energies; closed-shell steps only; ±0.6 kcal/mol)

(barrier; kcal/mol)
N#COC1NOC1=O | N=C=O.O=C1C=NO1 | 19.8
N=C(O)SC1(Cl)C/C1=C/Br | N=C=O.SC1(Cl)C/C1=C/Br | 43.9
C#CSSC(N)=O | C=C=S=S.N=C=O | 47.9
C#CSSC(N)=O | C#CSS.N=C=O | 50.4
CC=C=C(OC=O)C(N)=O | CC=C=COC=O.N=C=O | 73.0
CSC(C)(CCN)C(=N)O | CSC(C)CCN.N=C=O | 81.1